Isomers by computed energy, kcal/mol (electronic energies, gas phase; best shapes found; ±0.6 kcal/mol)

CC1N=C(Br)C(=O)O1  0.0
O=CC1(Br)COC=N1  17.4
CO/C=N\C(Br)=C=O  47.8

OCNC1CCNS1  0.0
OC/N=C/CCNS  12.4
OC/N=C\CCNS  17.1

C=C(O)C(=O)C(=C)Cl  0.0
C/C(Cl)=C1/OCC1=O  9.5
C=C(Cl)C1OCC1=O  15.9
C=C(Cl)C1=C(O)CO1  28.3
C/C(Cl)=C1\OC=C1O  32.1
OC12COC1=C(Cl)C2  66.0

Cc1nc(Cl)oc1C  0.0
Cc1ncoc1CCl  0.2
C=C1OC(Cl)N=C1C  11.0
C=C1NC(Cl)OC1=C  20.2
CC1(/N=C/Cl)CC1=O  48.2

CC1CCN=C(N)N1S  0.0
CC1CCNC(=N)N1S  1.9
C=CC(C)N(S)C(=N)N  16.4
CC(CCN)N(S)C#N  18.5

C[C@@H]1CS[C@H](C)N(C)C1  0.0
CC1CSCCN(C)C1  5.6
C=C(C)CN(C)C(C)S  17.5
C=CN(C)CC(C)CS  18.3